Computed reactions, easiest found (gas phase, no zero-point energy; products apart; closed-shell steps only; machine-learned potential)

NCCOP(=O)(O)OP(=O)(O)O
1. NCCOP(=O)([O-])O[P+](O)(O)O; energy change +81 ± 4 kJ/mol   barrier 84 ± 4 kJ/mol
2. O=P(O)(O)OP1(O)(O)NCCO1; energy change +91 ± 4 kJ/mol   barrier 169 ± 4 kJ/mol
3. [NH2+]=CCO[PH]([O-])(O)OP(=O)(O)O; energy change +258 ± 4 kJ/mol   barrier 288 ± 4 kJ/mol
4. [NH3+]CCOP(=O)([O-])OP(=O)(O)O; energy change +96 ± 4 kJ/mol   barrier 373 ± 4 kJ/mol
5. NP1(O)(O)OCCOP(=O)(O)O1; energy change +132 ± 4 kJ/mol   barrier 422 ± 4 kJ/mol

---

N[C@@]12O[C@@H](F)[C@@H]1C=C2C(=O)Cl
1. NC1=C(C(=O)Cl)C=CC(F)O1; energy change -194 ± 3 kJ/mol   barrier 77 ± 3 kJ/mol
2. NC1=CC=C1C(=O)Cl.O=CF; energy change +70 ± 3 kJ/mol   barrier 113 ± 3 kJ/mol
3. N=C1C(C(=O)Cl)=C[C@H]1[C@@H](O)F; energy change -39 ± 3 kJ/mol   barrier 120 ± 3 kJ/mol

---

CN(C)OCNC#CF
1. C=NC.OCNC#CF; energy change -62 ± 3 kJ/mol   barrier 257 ± 3 kJ/mol
2. CN(C)OCN=C=CF; energy change -86 ± 3 kJ/mol   barrier 359 ± 3 kJ/mol

---

CC(C)[Si@@](C)(O)[C@H](C)O
1. CC[OH+][Si](C)([O-])C(C)C; energy change +68 ± 3 kJ/mol   barrier 281 ± 3 kJ/mol
2. C=CC.C[C@H](O)[Si@H](C)O; energy change +131 ± 3 kJ/mol   barrier 365 ± 3 kJ/mol
3. C.CC(C)[Si](C)(O)C=O; energy change +63 ± 3 kJ/mol   barrier 368 ± 9 kJ/mol